[1,3] hydrogen shift, calculated reaction energy and barrier (gas phase, no zero-point energy; closed-shell steps only; machine-learned potential, ±0.6 kcal/mol)

(reaction energy, barrier; kcal/mol)
CN/C=C/C(C)=O | C=C(O)/C=C/NC | 15.7 | 64.8
NC(C(=O)NCC=O)c1ccco1 | N/C(=C(/O)NCC=O)c1ccco1 | 15.3 | 67.9
COCNC(=O)C(C)N | COC[NH2+]/C([O-])=C(\C)N | 47.0 | 80.3
C=CCNC(=O)C(N)OC(F)(F)F | C=CCN/C(O)=C(\N)OC(F)(F)F | 24.5 | 68.1
NCC(=O)NCB(O)O | N/C=C(\[O-])[NH2+]CB(O)O | 46.7 | 80.4
CC1=C(N)N(C)CN1 | CC1=C([NH-])[NH+](C)CN1 | 34.6 | 56.4
C=CN(C)C(C)(C)OC | [CH-]=C[NH+](C)C(C)(C)OC | 62.7 | 70.8
COCC(N)C(=O)NCS | COCC(N)C(=O)[NH2+]C[S-] | 44.8 | 51.7
NCC(=O)NC[SiH3] | N/C=C(\[O-])[NH2+]C[SiH3] | 45.0 | 76.5
NC(CCl)C(=O)NCCl | N/C(CCl)=C(/O)NCCl | 22.3 | 70.2